[R]C(Br)CO (loss of hydrogen bromide): calculated barriers for 25 substituents R (gas phase, electronic energies; products apart; closed-shell steps only; lowest routes found; ±0.5 kcal/mol)

R = trimethylsilyl: C[Si](C)(C)C(Br)CO → Br.C[Si](C)(C)/C=C/O

| R | barrier (kcal/mol) | reaction energy (kcal/mol) |
|---|---|---|
| isopropenyl | 52 | 15 |
| trimethylsilyl | 54 | 16 |
| dihydroxyboryl | 59 | 16 |
| cyclopropyl | 48 | 21 |
| cyclobutyl | 54 | 20 |
| trifluoromethoxy | 54 | 21 |
| propargyl | 60 | 20 |
| tert-butyl | 52 | 19 |
| H | 62 | 18 |
| methoxycarbonyl | 63 | 13 |
| silyl | 57 | 14 |
| formyl | 64 | 12 |
| hydroxy | 52 | 26 |
| cyanomethyl | 61 | 19 |
| bromo | 59 | 19 |
| methoxymethyl | 57 | 20 |
| carboxy | 64 | 12 |
| 2-oxopropyl | 55 | 19 |
| isopropyl | 54 | 20 |
| aminomethyl | 55 | 20 |
| fluoro | 59 | 23 |
| carboxymethyl | 59 | 20 |
| chloro | 58 | 19 |
| ethyl | 55 | 20 |
| 2-hydroxyethyl | 56 | 20 |